Lowest calculated barriers found (gas phase, electronic energies; relative to separate molecules; products apart, ions in contact; closed-shell steps only; machine-learned potential)

From C/C=C/CNS.CC(N)=O
1. CCC(CNS)OC(C)=N; activation energy 42.0 ± 0.7 kcal/mol, ΔE -3.9 ± 0.7 kcal/mol  (addition)
2. CC(=N)OC(C)CCNS; activation energy 43.1 ± 0.7 kcal/mol, ΔE -5.3 ± 0.7 kcal/mol  (addition)
3. C=C[C@@H](CNS)O[C@H](C)N; activation energy 61.0 ± 0.7 kcal/mol, ΔE 15.2 ± 0.7 kcal/mol  (addition)


From O=C(Cc1ccccc1)SCB(O)O
1. OB(O)CSC1=C[C@@H]2C=CC=C[C@@H]2O1; activation energy 80.8 ± 2.3 kcal/mol, ΔE 45.8 ± 1.0 kcal/mol


From C1=CCC=C1.FCc1ccc[nH]1
1. FC[C@@]12C=C[C@@H](N1)[C@@H]1C=CC[C@@H]12; activation energy 26.1 ± 0.9 kcal/mol, ΔE -3.2 ± 0.8 kcal/mol  ([4+2] cycloaddition)
2. FCC1=C[C@@H]([C@@H]2C=CCC2)C=N1; activation energy 44.7 ± 0.8 kcal/mol, ΔE -3.9 ± 0.8 kcal/mol  (addition)
3. FCc1[nH]ccc1C1C=CCC1; activation energy 45.0 ± 0.8 kcal/mol, ΔE -20.2 ± 0.8 kcal/mol  (addition)
4. FCc1cccn1C1CC=CC1; activation energy 69.0 ± 0.9 kcal/mol, ΔE -16.4 ± 0.8 kcal/mol  (addition)


From CC/C=C/C=N.NCC1=CCS1
1. CC[C@@H]1C=CN[C@H]2CS[C@]21CN; activation energy 28.5 ± 0.9 kcal/mol, ΔE -38.5 ± 0.8 kcal/mol  ([4+2] cycloaddition)
2. CC/C=C/[C@@H](N)[C@@H]1CS/C1=C/N; activation energy 30.6 ± 1.0 kcal/mol, ΔE -22.9 ± 0.8 kcal/mol  (addition)
3. CC/C=C/CNC1(CN)C=CS1; activation energy 45.6 ± 0.8 kcal/mol, ΔE -11.4 ± 0.8 kcal/mol  (addition)


From Cc1ccc(CC(=O)SCc2cccs2)cc1
1. Cc1ccc(C=C=O)cc1.SCc1cccs1; activation energy 66.4 ± 1.2 kcal/mol, ΔE 34.1 ± 1.2 kcal/mol


From C=C(C)c1ccc[nH]1.O=[O+][O-]
1. C=C(C)C1=C[C@@H]2OOO[C@@H]2N1; activation energy 1.9 ± 0.8 kcal/mol, ΔE -40.5 ± 0.8 kcal/mol  ([3+2] cycloaddition)
2. C=C(C)C1=[N+]=CC=C1.[O-]OO; activation energy 11.9 ± 2.1 kcal/mol, ΔE -0.1 ± 2.1 kcal/mol  (hydrogen transfer between molecules)
3. C=C(C)C1=CC(OO[O-])C=[NH+]1; activation energy 15.8 ± 2.1 kcal/mol, ΔE 14.5 ± 2.1 kcal/mol  (addition)
4. C=C(C)C1=C=CC=[NH+]1.[O-]OO; activation energy 38.7 ± 2.2 kcal/mol, ΔE 34.6 ± 2.1 kcal/mol  (hydrogen transfer between molecules)


From FC(F)(F)c1ccc[nH]1.O=[O+][O-]
1. FC(F)(F)[C@@]12NC=C[C@@H]1OOO2; activation energy 6.2 ± 1.0 kcal/mol, ΔE -36.9 ± 1.0 kcal/mol  ([3+2] cycloaddition)
2. OOOC1(C(F)(F)F)C=CC=N1; activation energy 9.1 ± 2.2 kcal/mol, ΔE -24.7 ± 0.9 kcal/mol  (addition)
3. FC(F)(F)C1=[NH+][CH-][C@@H]2OOO[C@H]12; activation energy 18.4 ± 2.3 kcal/mol, ΔE -5.2 ± 1.1 kcal/mol  ([3+2] cycloaddition)


From BO.OCCc1ccc[nH]1
1. OBC1CC=C(CCO)N1; activation energy 22.6 ± 0.7 kcal/mol, ΔE -10.1 ± 0.7 kcal/mol  (addition)
2. OB[C@@H]1C=C[C@@H](CCO)N1; activation energy 38.7 ± 0.7 kcal/mol, ΔE -3.9 ± 0.7 kcal/mol  (addition)
3. BOC1CC=C(CCO)N1; activation energy 40.6 ± 0.7 kcal/mol, ΔE 4.5 ± 0.7 kcal/mol  (addition)
4. BOC1(CCO)CC=CN1; activation energy 47.6 ± 0.7 kcal/mol, ΔE 6.7 ± 0.7 kcal/mol  (addition)


From O=C1PC(=S)N2[SiH2]N12
1. O=C=N[SiH2]/N=C1\PS1; activation energy 17.9 ± 2.1 kcal/mol, ΔE -64.2 ± 0.6 kcal/mol
2. O=C1P=C(S)N2[SiH2]N12; activation energy 37.7 ± 0.6 kcal/mol, ΔE -3.4 ± 0.6 kcal/mol  ([1,3] hydrogen shift)
3. OC1=PC(=S)N2[SiH2]N12; activation energy 54.1 ± 0.6 kcal/mol, ΔE 1.8 ± 0.6 kcal/mol  ([1,3] hydrogen shift)


From NC(=O)CC(=O)SCCF
1. N=C(O)CC(=O)SCCF; activation energy 47.5 ± 0.7 kcal/mol, ΔE 13.2 ± 0.7 kcal/mol  ([1,3] hydrogen shift)
2. C=C(O)SCCF.N=C=O; activation energy 49.5 ± 0.7 kcal/mol, ΔE 36.9 ± 0.7 kcal/mol  (loss of isocyanic acid)
3. N/C(O)=C\C(=O)SCCF; activation energy 56.0 ± 0.7 kcal/mol, ΔE 9.4 ± 0.7 kcal/mol  ([1,3] hydrogen shift)
4. O=C1CC(O)(SCCF)N1; activation energy 58.6 ± 0.7 kcal/mol, ΔE 25.8 ± 0.7 kcal/mol
5. C=CF.NC(=O)CC(O)=S; activation energy 61.2 ± 0.7 kcal/mol, ΔE 28.3 ± 0.7 kcal/mol
6. FCCS.O=C1CC(=O)N1; activation energy 68.7 ± 0.7 kcal/mol, ΔE 27.1 ± 0.7 kcal/mol
7. FCC=S.NC(=O)CC=O; activation energy 80.7 ± 2.1 kcal/mol, ΔE 38.1 ± 0.7 kcal/mol


From C=P.c1ccc(Cc2ccc[nH]2)cc1
1. PCC1C=CN/C1=C\c1ccccc1; activation energy 25.8 ± 1.0 kcal/mol, ΔE -7.6 ± 1.0 kcal/mol  (addition)


From C#N.FC(F)(F)c1ccc[nH]1
1. FC(F)(F)[C@@]12C=C[C@@H](N=C1)N2; activation energy 36.3 ± 0.8 kcal/mol, ΔE 22.0 ± 0.8 kcal/mol  ([4+2] cycloaddition)
2. FC(F)(F)[C@@]12C=C[C@@H](C=N1)N2; activation energy 37.7 ± 0.8 kcal/mol, ΔE 22.4 ± 0.8 kcal/mol  ([4+2] cycloaddition)
3. N#C[C@@H]1C=C[C@@H](C(F)(F)F)N1; activation energy 47.5 ± 0.8 kcal/mol, ΔE -0.5 ± 0.8 kcal/mol  (addition)
4. N=CC1C=CN=C1C(F)(F)F; activation energy 48.4 ± 0.8 kcal/mol, ΔE 11.3 ± 0.8 kcal/mol  (addition)
5. N=CC1C=NC(C(F)(F)F)=C1; activation energy 48.6 ± 0.8 kcal/mol, ΔE 9.9 ± 0.8 kcal/mol  (addition)
6. N#CC1(C(F)(F)F)C=CCN1; activation energy 50.2 ± 0.8 kcal/mol, ΔE 3.0 ± 0.8 kcal/mol  (addition)
7. N#CC1CC=C(C(F)(F)F)N1; activation energy 54.4 ± 0.8 kcal/mol, ΔE -1.4 ± 0.8 kcal/mol  (addition)
8. C=NC1C=NC(C(F)(F)F)=C1; activation energy 66.0 ± 0.8 kcal/mol, ΔE 20.5 ± 0.8 kcal/mol  (addition)
9. N=Cn1cccc1C(F)(F)F; activation energy 67.5 ± 0.8 kcal/mol, ΔE -7.4 ± 0.8 kcal/mol  (addition)
10. N=CC1[C]NC(C(F)(F)F)=C1; activation energy 82.3 ± 0.8 kcal/mol, ΔE 46.1 ± 0.8 kcal/mol  (addition)